Easiest reactions found, calculated (gas phase, no zero-point energy; products apart; closed-shell steps only)

reactant: CC(=O)C(C)/C(C)=C/O
product: C[C@@H]1[C@](C)(O)[C@@]1(C)C=O
barrier: 235 ± 2 kJ/mol
reaction energy: +46 ± 2 kJ/mol

reactant: CC(=O)C(C)/C(C)=C/O
product: CC(=O)[C@@H](C)[C@H](C)C=O
barrier: 281 ± 2 kJ/mol
reaction energy: -33 ± 2 kJ/mol

reactant: CC(=O)C(C)/C(C)=C/O
product: C/C=C(/C)O.C=C=CO
barrier: 293 ± 2 kJ/mol
reaction energy: +215 ± 2 kJ/mol

reactant: CC(=O)C(C)/C(C)=C/O
product: C/C=C(/C)CO.C=C=O
barrier: 307 ± 9 kJ/mol
reaction energy: +138 ± 2 kJ/mol

reactant: CC(=O)C(C)/C(C)=C/O
product: C=C1[C@@H](O)O[C@H](C)[C@H]1C
barrier: 334 ± 2 kJ/mol
reaction energy: +4 ± 2 kJ/mol

* * *

reactant: C=C(O)C(/C=C/N)CC
product: CC[C@@H]1C[C@H](N)CC1=O
barrier: 197 ± 3 kJ/mol
reaction energy: -104 ± 3 kJ/mol

reactant: C=C(O)C(/C=C/N)CC
product: C=C=O.CC/C=C\CN
barrier: 210 ± 3 kJ/mol
reaction energy: +98 ± 3 kJ/mol

reactant: C=C(O)C(/C=C/N)CC
product: CC[C@@H]1[C@H](C=N)[C@@]1(C)O
barrier: 229 ± 3 kJ/mol
reaction energy: +32 ± 3 kJ/mol

reactant: C=C(O)C(/C=C/N)CC
product: C=C=C(/C=C/N)CC.O
barrier: 361 ± 3 kJ/mol
reaction energy: +103 ± 3 kJ/mol

reactant: C=C(O)C(/C=C/N)CC
product: C=C=O.CCC/C=C/N
barrier: 369 ± 3 kJ/mol
reaction energy: +74 ± 3 kJ/mol

* * *

reactant: O/C(=C\C1CC1)CCCl
product: CC/C=C/C(=O)CCCl
barrier: 169 ± 3 kJ/mol
reaction energy: -75 ± 3 kJ/mol

reactant: O/C(=C\C1CC1)CCCl
product: CC/C=C\C(=O)CCCl
barrier: 197 ± 3 kJ/mol
reaction energy: -66 ± 3 kJ/mol

reactant: O/C(=C\C1CC1)CCCl
product: C=C/C(O)=C/C1CC1.Cl
barrier: 259 ± 3 kJ/mol
reaction energy: +68 ± 3 kJ/mol

reactant: O/C(=C\C1CC1)CCCl
product: CC/C=C/C(O)=C/CCl
barrier: 345 ± 3 kJ/mol
reaction energy: -32 ± 3 kJ/mol

reactant: O/C(=C\C1CC1)CCCl
product: ClCC=C=CC1CC1.O
barrier: 351 ± 3 kJ/mol
reaction energy: +129 ± 3 kJ/mol

reactant: O/C(=C\C1CC1)CCCl
product: CCCl.O=C=CC1CC1
barrier: 392 ± 3 kJ/mol
reaction energy: +82 ± 3 kJ/mol

* * *

reactant: O=C=C1CCCON=N1
product: N#[N+]C1=C([O-])OCCC1
barrier: 135 ± 3 kJ/mol
reaction energy: -230 ± 3 kJ/mol

reactant: O=C=C1CCCON=N1
product: N#N.O=C=C1CCCO1
barrier: 156 ± 9 kJ/mol
reaction energy: -262 ± 3 kJ/mol

reactant: O=C=C1CCCON=N1
product: C=CCC(=C=O)NN=O
barrier: 297 ± 3 kJ/mol
reaction energy: +29 ± 3 kJ/mol

* * *

reactant: C/C(O)=C\c1ccc(N)cc1
product: C.Nc1ccc(C=C=O)cc1
barrier: 385 ± 3 kJ/mol
reaction energy: +63 ± 3 kJ/mol

* * *

reactant: C/C=C(\O)CC(C)C
product: C=C(O)CC.C=CC
barrier: 258 ± 1 kJ/mol
reaction energy: +106 ± 1 kJ/mol

reactant: C/C=C(\O)CC(C)C
product: CC=C=CC(C)C.O
barrier: 354 ± 1 kJ/mol
reaction energy: +121 ± 1 kJ/mol

reactant: C/C=C(\O)CC(C)C
product: CC(C)C.CC=C=O
barrier: 376 ± 2 kJ/mol
reaction energy: +78 ± 1 kJ/mol

reactant: C/C=C(\O)CC(C)C
product: CC#CCC(C)C.O
barrier: 448 ± 1 kJ/mol
reaction energy: +111 ± 1 kJ/mol

* * *

reactant: CS(=O)C/C(O)=C/Br
product: CS(=O)CC(=O)CBr
barrier: 175 ± 2 kJ/mol
reaction energy: -22 ± 2 kJ/mol

reactant: CS(=O)C/C(O)=C/Br
product: C=C(O)CBr.C=S=O
barrier: 193 ± 2 kJ/mol
reaction energy: +80 ± 2 kJ/mol

reactant: CS(=O)C/C(O)=C/Br
product: C[S+](O)[CH-]/C(O)=C/Br
barrier: 208 ± 2 kJ/mol
reaction energy: +115 ± 2 kJ/mol

reactant: CS(=O)C/C(O)=C/Br
product: [CH2-][S+](O)C/C(O)=C/Br
barrier: 242 ± 2 kJ/mol
reaction energy: +119 ± 2 kJ/mol

* * *

reactant: CCC/C(C)=C(/OC)SCN
product: CCC/C(C)=C/OC.NC=S
barrier: 357 ± 3 kJ/mol
reaction energy: +31 ± 3 kJ/mol

* * *

reactant: C=C(O)COc1ccccc1
product: C=C(O)CC1C=CC=CC1=O
barrier: 183 ± 2 kJ/mol
reaction energy: +36 ± 2 kJ/mol

* * *

reactant: CC1CN=C(C#N)S1
product: C=CC/N=C(\S)C#N
barrier: 282 ± 2 kJ/mol
reaction energy: +106 ± 2 kJ/mol

reactant: CC1CN=C(C#N)S1
product: CC/C=N\C(=S)C#N
barrier: 290 ± 2 kJ/mol
reaction energy: +79 ± 2 kJ/mol

reactant: CC1CN=C(C#N)S1
product: C=CCNC(=S)C#N
barrier: 315 ± 9 kJ/mol
reaction energy: +58 ± 2 kJ/mol

reactant: CC1CN=C(C#N)S1
product: N#CC1=NCCCS1
barrier: 347 ± 2 kJ/mol
reaction energy: +13 ± 2 kJ/mol

reactant: CC1CN=C(C#N)S1
product: CC1=[S+]C(=C=N)[N-]C1
barrier: 474 ± 2 kJ/mol
reaction energy: +317 ± 9 kJ/mol

* * *

reactant: CC1(O)BOC1
product: B=O.C=C(C)O
barrier: 142 ± 2 kJ/mol
reaction energy: -46 ± 2 kJ/mol

reactant: CC1(O)BOC1
product: CC1(CO)BO1
barrier: 160 ± 2 kJ/mol
reaction energy: +31 ± 2 kJ/mol

reactant: CC1(O)BOC1
product: BO/C=C(\C)O
barrier: 242 ± 2 kJ/mol
reaction energy: +3 ± 2 kJ/mol

reactant: CC1(O)BOC1
product: CC1COBO1
barrier: 263 ± 2 kJ/mol
reaction energy: -233 ± 2 kJ/mol

* * *

reactant: C/C=C/C1=NC(CBr)C1
product: C=C(/C=C/C)/N=C/CBr
barrier: 156 ± 3 kJ/mol
reaction energy: -2 ± 3 kJ/mol

reactant: C/C=C/C1=NC(CBr)C1
product: C=C(/C=C/C)/N=C\CBr
barrier: 165 ± 3 kJ/mol
reaction energy: +7 ± 3 kJ/mol

reactant: C/C=C/C1=NC(CBr)C1
product: C/C=C/C#N.C=CCBr
barrier: 230 ± 9 kJ/mol
reaction energy: +20 ± 3 kJ/mol

reactant: C/C=C/C1=NC(CBr)C1
product: Br.C=C1CC(/C=C/C)=N1
barrier: 261 ± 3 kJ/mol
reaction energy: +85 ± 3 kJ/mol